Lowest calculated barriers found (gas phase, electronic energies; reactants and products apart; closed-shell steps only)

# CCC(O)(S)OC
  CCC(=O)OC.S   ΔE -7.6 ± 0.5 kcal/mol, barrier 29.7 ± 0.5 kcal/mol  (loss of hydrogen sulfide)
  CCC(O)=S.CO   ΔE 5.7 ± 0.5 kcal/mol, barrier 34.6 ± 0.5 kcal/mol  (loss of methanol)
  CCC(=S)OC.O   ΔE 1.2 ± 0.5 kcal/mol, barrier 37.1 ± 0.5 kcal/mol  (loss of water)
  CCC(=O)S.CO   ΔE 3.2 ± 0.5 kcal/mol, barrier 41.4 ± 0.5 kcal/mol  (loss of methanol)
  C/C=C(\O)OC.S   ΔE 21.8 ± 0.5 kcal/mol, barrier 45.5 ± 0.5 kcal/mol  (loss of hydrogen sulfide)

# CC1=CC1(F)S.OCCN=C=S
  C[C@]1(C(=S)/N=C\CO)C[C@@]1(F)S   ΔE -24.6 ± 0.8 kcal/mol, barrier 34.9 ± 0.8 kcal/mol  (addition)
  C[C@]1(CCN=C=S)[C@@H](O)[C@]1(F)S   ΔE -37.9 ± 0.8 kcal/mol, barrier 72.4 ± 0.8 kcal/mol
  C[C@]1([C@@H](CO)N=C=S)C[C@]1(F)S   ΔE -40.0 ± 0.8 kcal/mol, barrier 75.2 ± 0.9 kcal/mol  (addition)

# C1=CCC=C1.CC(=O)/C=C/C(N)=O
  CC(=O)[C@H]1[C@H](C(N)=O)[C@H]2C=C[C@@H]1C2   ΔE -30.1 ± 0.9 kcal/mol, barrier 10.7 ± 0.9 kcal/mol  ([4+2] cycloaddition)
  C=C(/C=C/C(N)=O)OC1C=CCC1   ΔE -4.0 ± 0.9 kcal/mol, barrier 36.7 ± 0.9 kcal/mol  (addition)
  CC(=O)/C(=C/C(N)=O)C1C=CCC1   ΔE -17.8 ± 0.9 kcal/mol, barrier 42.8 ± 0.9 kcal/mol  (addition)
  CC(=C=CC(N)=O)OC1C=CCC1   ΔE 12.6 ± 0.9 kcal/mol, barrier 49.2 ± 0.9 kcal/mol  (addition)
  CC(=O)[C@H](CC(N)=O)[C@H]1C=C=CC1   ΔE 41.0 ± 2.2 kcal/mol, barrier 81.4 ± 0.9 kcal/mol  (addition)

# CP(C)CC(O)C#N
  CP(C)/C=C/C#N.O   ΔE 8.0 ± 0.6 kcal/mol, barrier 69.5 ± 0.6 kcal/mol  (loss of water)
  CP(C)/C=C\C#N.O   ΔE 8.7 ± 0.6 kcal/mol, barrier 70.8 ± 0.6 kcal/mol  (loss of water)
  CP(C)C(C#N)CO   ΔE -2.2 ± 0.6 kcal/mol, barrier 92.6 ± 0.6 kcal/mol
  CP(C)C.N#CC=O   ΔE 20.0 ± 0.6 kcal/mol, barrier 94.7 ± 0.6 kcal/mol
  CP(C)CC(=O)C#N.[H][H]   ΔE 24.7 ± 0.6 kcal/mol, barrier 97.5 ± 0.6 kcal/mol  (loss of hydrogen)